Calculated reactions, lowest barriers found (gas phase, no zero-point energy; products apart; closed-shell steps only)

reaction, barrier, reaction energy (kcal/mol)
C#C[C@@H]1CC[C@@H]([Si](C)(C)C)C1 >> C.C#C[C@@H]1CC[C@@H]([Si](=C)C)C1  94.8 ± 0.8  +51.8 ± 0.8
C#C[C@@H]1CC[C@@H]([Si](C)(C)C)C1 >> C=C1[C@H]2[C@H]([Si](C)(C)C)CC[C@@H]12  98.4 ± 0.8  +2.3 ± 0.8
CC(=O)O[C@@H]1CC[C@H](CN)C1 >> CC(=O)O.NCC1C=CCC1  47.5 ± 0.8  +15.2 ± 0.8
CC(=O)O[C@@H]1CC[C@H](CN)C1 >> C=C1CCC(OC(C)=O)C1.N  74.8 ± 0.8  +12.4 ± 0.8
CC(=O)O[C@@H]1CC[C@H](CN)C1 >> CO[C@@H]1CC[C@H](CN)C1.[C-]#[O+]  111.2 ± 0.8  +30.2 ± 0.8
NC1CCCC1 >> C1=CCCC1.N  71.3 ± 0.5  +13.6 ± 0.4
NC1CCCC1 >> [NH3+]C1[CH-]CCC1  87.3 ± 0.4  +83.6 ± 0.4
NC1CCCC1 >> CCCCC=N  95.8 ± 0.4  +9.7 ± 0.4
NC1CCCC1 >> N=C1CCCC1.[H][H]  101.4 ± 0.4  +26.0 ± 0.4
NC1CCCC1 >> NCC1CCC1  124.4 ± 0.5  +20.5 ± 0.4
CC(=O)O[C@@H]1CC[C@@H]([SiH3])C1 >> CC(=O)O.[SiH3]C1CC=CC1  48.0 ± 0.7  +15.6 ± 0.7
CC(=O)O[C@@H]1CC[C@@H]([SiH3])C1 >> C[C@@H]1O[SiH2][C@@H]2CC[C@H](C2)O1  101.6 ± 0.7  +25.3 ± 0.7
CC(=O)O[C@@H]1CC[C@@H]([SiH3])C1 >> CO[C@@H]1CC[C@@H]([SiH3])C1.[C-]#[O+]  111.3 ± 0.7  +29.8 ± 0.7
N[C@@H]1CC[C@H](c2ccc(Cl)cc2)C1 >> CC(CCC=N)c1ccc(Cl)cc1  100.2 ± 0.9  +9.3 ± 0.9
N[C@@H]1CC[C@H](CF)C1 >> FCC1C=CCC1.N  70.1 ± 0.6  +14.4 ± 0.6
N[C@@H]1CC[C@H](CF)C1 >> CC(CF)CCC=N  100.0 ± 0.6  +10.6 ± 0.6
C#CC[C@@H]1CC[C@H](Br)C1 >> BrC1CC=CC1.C=C=C  58.2 ± 0.7  +23.7 ± 0.6
CC[C@@H]1CC[C@H](OC)C1 >> CCC1C=CCC1.CO  67.2 ± 0.4  +16.1 ± 0.4
CC[C@@H]1CC[C@H](OC)C1 >> CCC1CC=CC1.CO  71.2 ± 0.4  +16.2 ± 0.4
CC[C@@H]1CC[C@H](OC)C1 >> C.C=CC(CC)CC=O  97.4 ± 0.4  +16.8 ± 0.4
CC(=O)O[C@@H]1CC[C@H]([SiH3])C1 >> C[C@H]1O[SiH2][C@H]2CC[C@H](C2)O1  44.9 ± 0.7  -17.9 ± 0.7
CC(=O)O[C@@H]1CC[C@H]([SiH3])C1 >> C[C@@H]1O[SiH2][C@H]2CC[C@H](C2)O1  46.6 ± 0.7  -18.2 ± 0.7
COC(=O)C1CCCC1 >> COC(O)=C1CCCC1  76.7 ± 0.4  +27.2 ± 0.4
COC(=O)C1CCCC1 >> CO.O=C=C1CCCC1  78.9 ± 0.4  +42.3 ± 0.4
COC(=O)C1CCCC1 >> C=CCC/C=C(\O)OC  79.4 ± 0.4  +41.6 ± 0.4
COC(=O)C1CCCC1 >> COC1OC12CCCC2  94.2 ± 2.0  +37.7 ± 0.4
COC(=O)C1CCCC1 >> CO.O=C1[C@H]2CCC[C@@H]12  96.3 ± 0.4  +57.9 ± 0.4
COC(=O)C1CCCC1 >> C[C@@H]1CC[C@H](C(=O)O)C1  98.9 ± 0.4  -11.9 ± 0.4
COC(=O)C1CCCC1 >> CO[C@@]1(O)[C@@H]2CC[C@H]1C2  99.4 ± 0.4  +35.4 ± 0.4
ClC1CCCC1 >> C1=CCCC1.Cl  52.5 ± 0.4  +18.7 ± 0.4
ClC1CCCC1 >> C1C[C@H]2C[C@@H]12.Cl  78.2 ± 0.4  +48.2 ± 0.4
ClC1CCCC1 >> ClCC1CCC1  82.8 ± 0.4  +20.7 ± 0.4
ClC1CCCC1 >> C=CCCCCl  98.0 ± 0.4  +17.2 ± 0.4
ClC1CCCC1 >> ClC1C=CCC1.[H][H]  116.6 ± 2.1  +34.2 ± 0.4
O[C@@H]1CC[C@H](c2ccc(F)cc2)C1 >> CC(CCC=O)c1ccc(F)cc1  88.3 ± 0.9  +6.7 ± 0.9
O[C@@H]1CC[C@H](c2ccc(F)cc2)C1 >> CCC(CC=O)c1ccc(F)cc1  88.9 ± 0.9  +6.9 ± 0.9